Computed reactions and barriers (gas phase, no zero-point energy; products apart; closed-shell steps only; machine-learned potential)

N[N:2](C#[N:1])[CH2:3][CH2:4]O>>N[N:2]=C=[NH:1].O[CH:4]=[CH2:3]
broken N2–C3, C4–H5; formed N1–H5
activation energy 59 ± 1 kcal/mol, ΔE 24 ± 1 kcal/mol

NN(CC[OH:3])[C:2]#[N:1]>>NN1CC[O:3][C:2]1=[NH:1]
broken O3–H4; formed N1–H4, C2–O3
activation energy 60 ± 1 kcal/mol, ΔE -18 ± 1 kcal/mol

NN(C#[N:1])C[CH2:2]O>>NN1[C][NH:1][CH:2](O)C1
broken C2–H3; formed N1–C2, N1–H3
activation energy 72 ± 1 kcal/mol, ΔE 9 ± 1 kcal/mol

NN(C#[N:1])CC[OH:2]>>NN1[C][NH:1][O:2]CC1
broken O2–H3; formed N1–O2, N1–H3
activation energy 73 ± 1 kcal/mol, ΔE 49 ± 1 kcal/mol

OCCN([C:2]#[N:1])[NH2:3]>>OCCN1[C:2](=[NH:1])[NH:3]1
broken N3–H4; formed N1–H4, C2–N3
activation energy 91 ± 1 kcal/mol, ΔE 22 ± 1 kcal/mol

N#CN(N)[CH2:1][CH2:2][OH:3]>>N#CN(N)[CH3:1].[CH2:2]=[O:3]
broken C1–C2, O3–H4; formed C1–H4
activation energy 99 ± 1 kcal/mol, ΔE 20 ± 1 kcal/mol

---

C[CH:1]=C=[N:2][C@H:3](F)/C=C1/[O:4][C@H:5]1S>>C[C@@H:1](C#[N:2])[C@H:5](S)C(/C=[CH:3]/F)=[O:4]
broken N2–C3, O4–C5; formed C1–C5
activation energy 20 ± 1 kcal/mol, ΔE -61 ± 1 kcal/mol

CC=C=N[C@H](F)/[CH:1]=C1/[O:2][C@H:3]1[SH:4]>>CC=C=NC(F)[CH2:1]C(=[O:2])[CH:3]=[S:4]
broken O2–C3, S4–H5; formed C1–H5
activation energy 27 ± 1 kcal/mol, ΔE -33 ± 1 kcal/mol

CC=C=N[C@H:1](F)/C=C1/[O:2][C@H:3]1S>>CC=C=N/[C:1](F)=C\C(=[O:2])[CH2:3]S
broken C1–H4, O2–C3; formed C3–H4
activation energy 35 ± 1 kcal/mol, ΔE -35 ± 1 kcal/mol

---

CC(C)C(C)(C)[C:1](C)([CH3:2])[Br:3]>>CC(C)C(C)(C)[C:1](C)=[CH2:2].[BrH:3]
broken C1–Br3, C2–H4; formed Br3–H4
activation energy 39 ± 1 kcal/mol, ΔE 19 ± 1 kcal/mol

CC(C)[C:1](C)([CH3:2])[C:3](C)(C)Br>>CC(C)[C:1](C)=[CH2:2].C[CH:3](C)Br
broken C1–C3, C2–H4; formed C3–H4
activation energy 99 ± 1 kcal/mol, ΔE 15 ± 1 kcal/mol

CC(C)(Br)[C:3](C)(C)[CH:2](C)[CH3:1]>>CC(C)(Br)[CH:3](C)C.C[CH:2]=[CH2:1]
broken C1–H4, C2–C3; formed C3–H4
activation energy 102 ± 1 kcal/mol, ΔE 16 ± 1 kcal/mol

CC(C)(Br)[C:2](C)([CH:1](C)C)[CH3:3]>>CC(C)(Br)[C:2](C)=[CH2:3].C[CH2:1]C
broken C1–C2, C3–H4; formed C1–H4
activation energy 109 ± 1 kcal/mol, ΔE 15 ± 1 kcal/mol

---

CC(C)(N)C(=[O:1])[CH2:2][CH2:3][NH2:4]>>CC(C)(N)C([OH:1])=[CH2:2].[CH2:3]=[NH:4]
broken C2–C3, N4–H5; formed O1–H5
activation energy 48 ± 1 kcal/mol, ΔE 32 ± 1 kcal/mol

CC(C)(N)C(=[O:1])[CH2:2]C[NH2:3]>>CC(C)(N)/C([OH:1])=[CH:2]/C[NH2:3]
broken C2–H4, N3–H5; formed O1–H5, N3–H4
activation energy 51 ± 1 kcal/mol, ΔE 7 ± 1 kcal/mol

CC(C)([NH2:1])[C:2](CCN)=[O:3]>>CC1(C)[NH:1][C:2]1(CCN)[OH:3]
broken N1–H4; formed N1–C2, O3–H4
activation energy 62 ± 1 kcal/mol, ΔE 20 ± 1 kcal/mol

C[C:1](C)(N)[C:2](=O)CC[NH2:3]>>C[CH:1](C)N.O=[C:2]1CC[NH:3]1
broken C1–C2, N3–H4; formed C1–H4, C2–N3
activation energy 91 ± 1 kcal/mol, ΔE 16 ± 1 kcal/mol

---

CC1=C(O)[C@@H:1]2[Si@@H](O)[C@H:2]12>>CC1=[CH:2][SiH](O)[CH:1]=C1O
broken C1–C2
activation energy 25 ± 2 kcal/mol, ΔE -46 ± 1 kcal/mol

C[C:1]1=C(O)[C@H:2]2[C@@H]1[Si@@H:3]2O>>C[C@H:1]1C(O)=[CH:2][C@@H]1[Si-:3]=[OH+]
broken C2–Si3, Si3–H4; formed C1–H4
activation energy 36 ± 1 kcal/mol, ΔE 2 ± 1 kcal/mol

---

C[C@@H](F)[C@:2](O)(N=[CH2:1])[N:3](N)[CH3:4]>>CC(F)/[C:2](O)=N/[CH3:1].N[N:3]=[CH2:4]
broken C2–N3, C4–H5; formed C1–H5
activation energy 44 ± 1 kcal/mol, ΔE 9 ± 1 kcal/mol

C=[N:1][C@@:2]([C@@H](C)F)(N(C)N)[OH:3]>>C=[NH:1].CC(F)[C:2](N(C)N)=[O:3]
broken N1–C2, O3–H4; formed N1–H4
activation energy 65 ± 1 kcal/mol, ΔE 3 ± 1 kcal/mol

C=N[C@](O)(N(C)N)[C@@H:1]([CH3:2])[F:3]>>C=NC(O)(N(C)N)[CH:1]=[CH2:2].[FH:3]
broken C1–F3, C2–H4; formed F3–H4
activation energy 70 ± 1 kcal/mol, ΔE 16 ± 1 kcal/mol

C=N[C@:1]([C@@H](C)F)([OH:2])[N:3](C)N>>C=N[C:1](C(C)F)=[O:2].C[NH:3]N
broken C1–N3, O2–H4; formed N3–H4
activation energy 75 ± 1 kcal/mol, ΔE 14 ± 1 kcal/mol